C#C[SiH2]Cl with 16 partners: lowest computed barriers found (gas phase, electronic energies; reactants and products apart; from a machine-learned potential, ±2 kJ/mol)

barrier and reaction energy in kJ/mol
formic acid → O=CO/C=C/[SiH2]Cl   117   -97
cyclopentadiene → Cl[SiH2]C1=C[C@H]2C=C[C@@H]1C2   73   -123
nitrone → CN1CC=C([SiH2]Cl)O1   28   -168
formonitrile oxide → Cl[SiH2]c1ccno1   39   -307
methyl azide → Cn1cc([SiH2]Cl)nn1   64   -271
hydrogen chloride → C=C(Cl)[SiH2]Cl   147   -104
ozone → Cl[SiH2]C1=COOO1   27   -241
performic acid → C#C[SiH](O)Cl.O=CO   86   -441
methylenetrimethylphosphorane → CP1(C)(C)C=C([SiH2]Cl)C1   82   -88
N,N-dimethylvinylamine → CC(C=C=[SiH]Cl)N(C)C   186   +12
hydrogen cyanide → N=CC=C=[SiH]Cl   181   +54
borane → BC#C[SiH2]Cl.[H][H]   45   -42
nitric acid → ON1OC=C([SiH2]Cl)O1   132   -63
hydrogen fluoride → C#C[SiH2]F.Cl   118   -39
vinyl alcohol → O=CC/C=C/[SiH2]Cl   95   -164
phosphaethene → CPC=C=[SiH]Cl   92   -33